Isomers by computed energy, kJ/mol (gas phase, electronic energies; best shapes found; ±3 kJ/mol)

| isomer | energy |
|---|---|
| CC/C=N/C(C)(O)C(C)=O | 0 |
| CC[C@H]1[C@@H](C)ON1C(C)=O | 165 |
| CC[C@@H]1N2O[C@@]1(C)[C@]2(C)O | 334 |